Calculated reactions, lowest barriers found (gas phase, no zero-point energy; reactants and products apart; ±0.3 kcal/mol)

Reactions of OO.[SiH3]Cl

| product | barrier (kcal/mol) | reaction energy (kcal/mol) |
|---|---|---|
| Cl.OO[SiH3] | 22.6 | 3.4 |
| OO[SiH2]Cl.[H][H] | 40.3 | -18.2 |